Addition, calculated barrier (gas phase, electronic energies; relative to separate molecules; from a machine-learned potential, ±0.04 eV)

barrier in eV
NC1=N[C]CC1.OCC1=CC1 | N=C1CC[C]N1C1(CO)CC1 | 0.22
NC(Cl)=C=O.OC/C(O)=N\S | NC(Cl)(C=O)N(S)C(=O)CO | 1.01
C=C=NOC=C.SC1=CC1Br | C=C=NO[C@H](C)[C@H]1C(=S)[C@@H]1Br | 1.08
CC1(C)OC1S.S=C1C2=C(B2)ON1Cl | CC1(C)O[C@H]1SS[C@@H]1C2=C(B2)ON1Cl | 1.47
C=C=C(Cl)CO.F[C@H]1S[C@@H]2P[C@H]12 | C=C([C@H](Cl)CO)P1[C@@H]2[C@@H](F)S[C@@H]21 | 1.67
C/C(S)=C/C#N.CN[SiH2]C#N | CN[SiH2]/C=N/C(C#N)C(C)=S | 1.72
C/C(S)=C/C#N.CN[SiH2]C#N | C=C(S)C(C#N)C(=N)[SiH2]NC | 1.82
C=C[SiH](C)S.ClC1(Cl)NS1 | C[C@H](N1SC1(Cl)Cl)[Si@H](C)S | 1.83
CC(=S)C#CCl.NC1=C(Cl)OC1 | CC(S)=C=C(Cl)C1OC(Cl)=C1N | 2.30
C=C(N)C(N)=O.C=CC(=C)C#N | C=CC(=C)/C=N/CC(=N)C(N)=O | 2.30